Isomers, calculated energies in kJ/mol (gas phase, no zero-point energy; best shapes found; ±3 kJ/mol)

N#C[C@@]1(Br)[C@@H](N)CC[C@H]1F  0
N#C[C@]1(Br)[C@H](CF)C[C@@H]1N  75
N=C=C(Br)C(CF)CC=N  167
N=C=C(Br)C(N)C/C=C/F  182